Computed reactant, transition state and product (electronic energies, gas phase; ±0.8 kcal/mol)

C/C=N\CC(C#N)OC(O)=S → C/C=N\CC(O)C#N.O=C=S

Start (Å)
C 1.00 0.74 2.66
C 1.49 0.14 1.39
N 0.81 -0.17 0.36
C -0.63 0.05 0.34
C -1.16 -0.47 -1.00
C -2.62 -0.38 -1.02
N -3.77 -0.31 -0.97
O -0.66 0.30 -2.08
C 0.38 -0.20 -2.82
O 1.24 -0.95 -2.16
S 0.49 0.17 -4.40
H 1.59 1.63 2.89
H -0.05 1.00 2.63
H 1.17 0.03 3.48
H 2.56 -0.06 1.32
H -1.13 -0.48 1.15
H -0.87 1.11 0.41
H -0.87 -1.52 -1.12
H 1.21 -0.74 -1.19

Saddle point (Å), 21 kcal/mol above the start
C 1.08 0.53 2.69
C 1.46 0.23 1.29
N 0.64 0.10 0.32
C -0.82 0.17 0.36
C -1.23 -0.30 -1.06
C -2.70 -0.10 -1.18
N -3.84 0.08 -1.22
O -0.50 0.39 -1.97
C 0.87 -0.72 -2.93
O 1.54 -1.09 -2.02
S 0.51 -0.60 -4.47
H 1.65 1.39 3.03
H 0.02 0.73 2.79
H 1.36 -0.31 3.32
H 2.51 0.11 1.03
H -1.21 -0.44 1.17
H -1.12 1.20 0.48
H -1.07 -1.40 -1.10
H 0.99 -0.07 -0.64

Product (Å), -17 kcal/mol from the start
C 1.01 0.87 3.07
C 1.68 0.72 1.73
N 1.15 0.55 0.59
C -0.29 0.46 0.45
C -0.54 -0.31 -0.85
C -1.97 -0.33 -1.18
N -3.10 -0.37 -1.40
O 0.15 0.29 -1.92
C -0.80 -2.06 -3.89
O -0.22 -2.64 -3.07
S -1.58 -1.29 -4.99
H 1.44 1.72 3.59
H -0.06 1.00 3.00
H 1.22 -0.01 3.67
H 2.77 0.76 1.74
H -0.79 -0.04 1.28
H -0.71 1.46 0.33
H -0.22 -1.35 -0.71
H 1.03 0.47 -1.56

Bond lengths, start to saddle to product (Å; atoms in order): O8-C9 1.37, 2.01, 3.21; O10-H19 1.00, 1.80, 3.68; O8-H19 2.32, 2.05, 0.97